Isomers, calculated energies in kJ/mol (gas phase, electronic energies; best shapes found; ±1.8 kJ/mol)

CP1CCSS1  0
C=CSP(C)S  54
CP1CC(S)S1  73
CP(S)CC=S  88
CP(S)/C=C\S  92

C=C(C)C(N)CC  0
C[C@H]1[C@H](N)C1(C)C  28
CCC1NC1(C)C  32